Loss of ethanol, calculated (electronic energies, gas phase; products apart; closed-shell steps only; ±0.7 kcal/mol)

(barrier, reaction energy; kcal/mol)
CCOCNC1=NC(O)C1 | C=NC1=NC(O)C1.CCO | 56.8 | 25.2
CCO/C(=C/F)CC=O | CCO.O=CC=C=CF | 70.1 | 32.0
CCOC1(C)CNSNC1 | C=C1CNSNC1.CCO | 73.6 | 24.6
CCO[C@@H](C)[C@H](Br)NN | C=CC(Br)NN.CCO | 79.5 | 20.7